Easiest reactions found, calculated (gas phase, no zero-point energy; relative to separate molecules; products apart, ions in contact; closed-shell steps only; machine-learned potential, ±0.5 kcal/mol)

reaction, reaction energy, barrier (kcal/mol)
CCOP(F)F.N=C1CCN1S -> CC[N+]1(S)CCC1=N.[O-]P(F)F | +17.1 | 60.2
O=C(F)C1CCC1 -> F.O=C=C1CCC1 | +36.0 | 63.8
O=C(F)C1CCC1 -> OC(F)=C1CCC1 | +26.7 | 82.6
O=C(F)C1CCC1 -> F.O=C1[C@H]2C[C@@H]1C2 | +45.7 | 87.5
O=C(F)C1CCC1 -> FC1CCC1.[C-]#[O+] | +17.7 | 95.0
CSC#CN(C)C -> C=[N+](C)/[C-]=C/SC | +25.9 | 54.6
CSC#CN(C)C -> C=[S+]/[C-]=C/N(C)C | +30.3 | 55.3